Computed reactant, transition state and product (electronic energies, gas phase; ±3 kJ/mol)

CCC12CC(=O)CN1N2 → CCC1=[NH+][N-]CC(=O)C1 (ring opening)

Reactant (Å):
C -1.15 -1.46 -1.75
C 0.10 -1.39 -0.87
C 0.21 -0.07 -0.16
C -0.80 0.31 0.89
C -0.04 1.31 1.75
O -0.52 2.02 2.60
C 1.43 1.21 1.40
N 1.54 0.41 0.18
N 0.70 1.10 -0.86
H -2.05 -1.36 -1.15
H -1.15 -0.67 -2.50
H -1.20 -2.42 -2.27
H 0.09 -2.19 -0.13
H 1.00 -1.52 -1.47
H -1.70 0.76 0.49
H -1.08 -0.55 1.51
H 1.87 2.20 1.25
H 1.97 0.70 2.20
H 1.12 0.81 -1.74

Transition state (Å), 210 kJ/mol above it:
C -1.49 -0.93 -1.96
C -0.32 -1.46 -1.12
C 0.23 -0.39 -0.23
C -0.44 -0.11 1.09
C 0.14 1.11 1.82
O -0.51 1.71 2.64
C 1.58 1.45 1.43
N 2.06 0.39 0.60
N 1.18 0.44 -0.58
H -2.29 -0.57 -1.32
H -1.17 -0.12 -2.61
H -1.89 -1.73 -2.59
H -0.65 -2.29 -0.50
H 0.48 -1.82 -1.77
H -1.50 0.08 0.94
H -0.36 -0.98 1.74
H 1.54 2.45 0.95
H 2.18 1.52 2.34
H 1.61 0.44 -1.49

Product (Å), at 40 kJ/mol:
C -1.44 -0.67 -2.02
C -0.36 -1.35 -1.18
C 0.22 -0.44 -0.15
C -0.52 -0.09 1.10
C 0.24 0.87 1.98
O -0.03 1.05 3.15
C 1.36 1.58 1.25
N 2.24 0.68 0.53
N 1.52 -0.15 -0.20
H -2.25 -0.30 -1.39
H -1.03 0.17 -2.57
H -1.88 -1.37 -2.73
H -0.79 -2.23 -0.69
H 0.43 -1.71 -1.84
H -1.50 0.34 0.87
H -0.71 -0.99 1.69
H 0.86 2.24 0.53
H 1.95 2.18 1.94
H 2.07 -0.62 -0.91

Changing bonds at start, saddle and product (Å; atoms numbered as listed): C3-N8 1.46, 2.16, 2.40


C=CC(CF)O/C=C/CC(=O)O → O=CC(C/C=C\CF)CC(=O)O ([3,3] sigmatropic shift)

Reactant (Å):
C -1.25 1.03 -0.42
C -0.10 0.44 -0.10
O 0.97 1.16 0.34
C 1.96 0.42 1.05
C 2.53 -0.68 0.20
C 2.65 -1.97 0.54
C -2.40 0.25 -0.96
C -2.93 0.80 -2.26
O -2.70 1.89 -2.71
O -3.74 -0.09 -2.88
C 1.42 -0.06 2.39
F 1.06 1.04 3.15
H -1.36 2.10 -0.30
H 0.05 -0.63 -0.21
H 2.74 1.15 1.25
H 2.85 -0.36 -0.78
H 3.08 -2.68 -0.14
H 2.33 -2.34 1.51
H -2.14 -0.80 -1.11
H -3.25 0.25 -0.27
H -4.06 0.35 -3.67
H 0.54 -0.68 2.26
H 2.19 -0.61 2.93

Transition state (Å), 140 kJ/mol above it:
C -0.72 -0.03 -0.33
C 0.21 0.68 -1.06
O 0.95 1.60 -0.57
C 2.31 0.90 0.70
C 2.12 -0.47 0.52
C 0.98 -1.11 0.95
C -1.55 -1.10 -0.98
C -2.96 -0.64 -1.26
O -3.56 0.21 -0.66
O -3.50 -1.34 -2.28
C 1.80 1.64 1.89
F 2.03 2.99 1.74
H -1.08 0.38 0.60
H 0.42 0.33 -2.08
H 3.15 1.37 0.22
H 2.70 -0.94 -0.26
H 0.79 -2.13 0.67
H 0.42 -0.73 1.80
H -1.09 -1.44 -1.91
H -1.64 -1.98 -0.34
H -4.40 -1.02 -2.38
H 0.73 1.49 2.03
H 2.33 1.31 2.79

Product (Å), at -75 kJ/mol:
C -0.42 0.20 -0.70
C 0.10 0.45 -2.10
O 0.73 1.42 -2.42
C 2.40 0.71 1.60
C 1.81 0.50 0.42
C 0.70 -0.46 0.13
C -1.64 -0.71 -0.74
C -2.78 -0.10 -1.51
O -2.72 0.92 -2.14
O -3.91 -0.83 -1.42
C 2.12 0.00 2.88
F 1.95 0.93 3.90
H -0.68 1.16 -0.27
H -0.10 -0.36 -2.83
H 3.18 1.46 1.67
H 2.15 1.09 -0.42
H 1.08 -1.33 -0.41
H 0.26 -0.84 1.05
H -1.40 -1.67 -1.22
H -1.99 -0.95 0.26
H -4.57 -0.37 -1.94
H 1.22 -0.61 2.84
H 2.96 -0.63 3.17

Changing bonds at start, saddle and product (Å; atoms numbered as listed): O3-C4 1.43, 2.00, 4.42; C1-C6 5.01, 2.38, 1.54


C=CCC(CC)CN → CC[C@@H]1CN[C@H](C)C1

Reactant (Å):
C 0.03 0.45 3.06
C 0.55 0.75 1.87
C -0.25 0.88 0.62
C 0.20 -0.02 -0.54
C -0.80 0.05 -1.70
C -1.01 1.45 -2.26
C 0.38 -1.47 -0.10
N 1.71 -1.68 0.46
H -1.03 0.26 3.17
H 0.64 0.38 3.95
H 1.62 0.92 1.79
H -0.21 1.92 0.28
H -1.30 0.66 0.84
H 1.17 0.33 -0.91
H -1.76 -0.36 -1.37
H -0.45 -0.60 -2.50
H -1.63 1.42 -3.16
H -1.50 2.11 -1.55
H -0.05 1.91 -2.54
H -0.35 -1.70 0.68
H 0.16 -2.14 -0.94
H 2.39 -1.75 -0.29
H 1.75 -2.56 0.96

Transition state (Å), 213 kJ/mol above it:
C 0.45 -0.19 2.88
C 0.94 0.24 1.53
C -0.11 0.75 0.54
C 0.16 0.03 -0.78
C -0.99 0.03 -1.77
C -1.35 1.42 -2.26
C 0.53 -1.37 -0.30
N 1.32 -1.15 0.93
H -0.53 0.21 3.14
H 1.16 -0.00 3.69
H 1.84 0.85 1.49
H -0.08 1.83 0.45
H -1.10 0.46 0.90
H 1.04 0.48 -1.25
H -1.86 -0.43 -1.29
H -0.73 -0.60 -2.63
H -2.15 1.39 -2.99
H -1.68 2.06 -1.43
H -0.49 1.91 -2.73
H -0.37 -1.91 -0.01
H 1.08 -1.97 -1.02
H 2.32 -1.28 0.80
H 0.88 -1.53 1.93

Product (Å), at -66 kJ/mol:
C 0.47 -0.15 2.87
C 0.98 0.13 1.46
C -0.11 0.66 0.52
C 0.19 0.01 -0.83
C -0.98 -0.05 -1.80
C -1.45 1.32 -2.26
C 0.70 -1.36 -0.37
N 1.50 -1.12 0.83
H 0.05 0.76 3.31
H 1.28 -0.51 3.51
H 1.80 0.85 1.52
H -0.14 1.74 0.49
H -1.09 0.31 0.87
H 1.02 0.55 -1.30
H -1.81 -0.58 -1.31
H -0.70 -0.65 -2.67
H -2.26 1.24 -2.98
H -1.80 1.92 -1.42
H -0.64 1.87 -2.74
H -0.16 -1.99 -0.13
H 1.29 -1.88 -1.13
H 2.46 -0.97 0.56
H -0.30 -0.91 2.83

Bond lengths, start to saddle to product (Å; atoms in order): N8-H23 1.01, 1.16, 2.70; C1-H23 4.06, 1.70, 1.09; C2-N8 3.04, 1.57, 1.48